Calculated relative energies of isomers, kcal/mol (gas phase, electronic energies; best shapes found; ±0.6 kcal/mol)

isomer,energy
NC1=CC[Si]2(O)CON12,0
C[C@H]1C(N)=N[O+]2C[Si@@]12[O-],18
NC1=NOC[Si@@]2(O)C[C@@H]12,19
N=C1NOC[Si@@]2(O)C[C@@H]12,24
NC1=CC[Si](=O)CON1,28
N=C1CC[Si]2(O)C[O+]2[N-]1,41
NC1=CC[Si](O)=CON1,47

isomer,energy
CSC1=NCCSC1C,0
CCN(C)C(=S)C(C)=S,8
C/C=N/[C@@]1(SC)S[C@@H]1C,15
CC/N=C(/SC)C(C)=S,16
C=C(S)/C(=N\CC)SC,19
C=N/C(SC)=C(/C)SC,26

isomer,energy
FCOC(=S)C1=CC=N1,0
FCO/N=C/C=C=C=S,4
FCON1C=CC1=C=S,22

isomer,energy
C#CC/C=C(/CCO)C(=C)C,0
C#CC/C=C(/CCO)C1CC1,9
OCCC(=C1CC1)C1C=CC1,12
C=C1CC1/C(=C/CO)C1CC1,13
OCC/C(=C/C1C=C1)C1CC1,28

isomer,energy
N/C=C/C=C/CC=O,0
NC1C=CC=CCO1,3
N/C=C/C/C=C\C=O,4
N/C=C/C=C/C1CO1,20
N[C@@H]1C=C[C@H]1[C@@H]1CO1,37
NC/C=C\[C@H]1[C@H]2O[C@@H]12,66

isomer,energy
CSC1=NCC=C1,0
CSC1=NC=CC1,1
CSC1=CCC=N1,7
C[N+]1=CCC=C1[S-],20